Calculated relative energies of isomers, kcal/mol (electronic energies, gas phase; best shapes found; from a machine-learned potential, ±0.5 kcal/mol)

isomer,energy
SC1=C(Cl)CCC1,0.0
C=C/C(S)=C(\C)Cl,16.8
C=C(Cl)C(=S)CC,17.1
C=C(Cl)C1(S)CC1,27.1
CC1(Cl)SC12CC2,30.4
C=C=C(S)CCCl,32.8

---

isomer,energy
Oc1n[nH]nc1Cl,0.0
Oc1[nH]nnc1Cl,5.8
N#[N+]/C(Cl)=C(\N)[O-],8.0
O=c1[nH][nH]nc1Cl,10.2
[O-]c1[nH]n[nH+]c1Cl,12.4
[O-]C1=N[NH+]=NC1Cl,25.8
[O-]C1=N[NH2+]N=C1Cl,35.0
OC12NN1N=C2Cl,72.3

---

isomer,energy
CC1=CSCN1C,0.0
CC/N=C(/C)C=S,8.5
C=C(C=S)N(C)C,17.6
CN1CC1(C)C=S,24.9
C[C-]1CSC=[N+]1C,29.8

---

isomer,energy
CC(=S)C(C)NNC=O,0.0
C/C(S)=C(\C)NNC=O,0.5
CC1=C(C)SC(O)NN1,3.3
CC(=S)C(C)N/N=C\O,6.6
C/C(NN)=C(\C)SC=O,8.5
CC(=S)C(C)N/N=C/O,9.1